Lowest calculated barriers found (gas phase, electronic energies; reactants and products apart; closed-shell steps only; from a machine-learned potential, ±0.6 kcal/mol)

From CPC1=CCO1

| product | barrier (kcal/mol) | reaction energy (kcal/mol) |
|---|---|---|
| C=CC(=O)PC | 27 | -27 |
| CP=C=CCO | 64 | -5 |
| C#CPC.C=O | 68 | 18 |

From BCC(C)(C)C(=C)CC

| product | barrier (kcal/mol) | reaction energy (kcal/mol) |
|---|---|---|
| CCC1CBCC1(C)C | 8 | -28 |
| B/C=C(/CC)C(C)(C)C | 37 | -2 |
| C=CC(C)(C)CBCC | 71 | -9 |

From C#CC1(C)SS1.S=c1ocno1

| product | barrier (kcal/mol) | reaction energy (kcal/mol) |
|---|---|---|
| CC1=C=CSC2(OC=NO2)SS1 | 30 | -14 |
| CC(=S)C1=CC2(OC=NO2)SS1 | 31 | -44 |
| CC1(C2=CC(=S)ON=CO2)SS1 | 51 | -20 |

From CC(=O)C#CC(=O)/C=C/O

| product | barrier (kcal/mol) | reaction energy (kcal/mol) |
|---|---|---|
| CC(=O)C#CC(=O)CC=O | 60 | 0 |
| CC1=C=C2C(=O)[C@H](O1)[C@@H]2O | 85 | 55 |

From FC1=NOCS1.N=NC1(N)CO1

| product | barrier (kcal/mol) | reaction energy (kcal/mol) |
|---|---|---|
| N=NC1(N/C(F)=N\OCS)CO1 | 50 | -8 |

From CCNOC(O)=S

| product | barrier (kcal/mol) | reaction energy (kcal/mol) |
|---|---|---|
| CC=N.O=C(O)S | 32 | -29 |

From CCC(C)N1NC=C1O

| product | barrier (kcal/mol) | reaction energy (kcal/mol) |
|---|---|---|
| CCC(C)/N=C(\O)C=N | 24 | -49 |
| CCC(C)[N+]1=C(O)C[N-]1 | 45 | 14 |
| CCC(C)NNC=C=O | 58 | -6 |
| CCC(C)N1NCC1=O | 59 | -31 |

From CC1=C(O)[C@H]2C(=S)S[C@@]12[SiH3]

| product | barrier (kcal/mol) | reaction energy (kcal/mol) |
|---|---|---|
| CC1=C([SiH3])C(C(=S)S)C1=O | 15 | -8 |
| CC1=C([SiH3])[C@@H]2C(=S)S[C@]12O | 23 | 2 |
| CC1=C(O)C=C1[SiH3].S=C=S | 42 | 39 |